Lowest calculated barriers found (electronic energies, gas phase; products apart; closed-shell steps only; machine-learned potential)

reaction, barrier, reaction energy (eV)
N[Si](O)(N=O)C1CCCCC1 -> C1CCCCC1.N=[Si](O)N=O | 3.92 ± 0.09 | 2.52 ± 0.09
CCCC1=CC(=O)C1 -> C=C(C=C=O)CCC | 1.24 ± 0.01 | -0.03 ± 0.01
CCCC1=CC(=O)C1 -> C=C.C=C1CC(=O)C1 | 2.67 ± 0.02 | 1.33 ± 0.01
CCCC1=CC(=O)C1 -> CCCC1=CC(O)=C1 | 3.99 ± 0.01 | 2.13 ± 0.01
CCCC1=CC(=O)C1 -> C[C@H]1C[C@@]12C=C(O)C2 | 4.41 ± 0.02 | 1.04 ± 0.01
CCC1=C(C)C(Br)(OCS)C1 -> Br.C/C=C1/CC(OCS)=C1C | 1.26 ± 0.03 | 0.98 ± 0.03
CCC1=C(C)C(Br)(OCS)C1 -> C=S.CCC1=C(C)C(O)(Br)C1 | 1.85 ± 0.03 | 0.79 ± 0.03
CCC1=C(C)C(Br)(OCS)C1 -> Br.CCC1=C(C)C(OCS)=C1 | 2.13 ± 0.03 | 2.42 ± 0.03
CCC1=C(C)C(Br)(OCS)C1 -> CC[C@]12C[C@](Br)(OCS1)[C@H]2C | 2.45 ± 0.03 | -0.45 ± 0.03
CCC1=C(C)C(Br)(OCS)C1 -> CC[C@H]1C[C@]2(Br)OCS[C@]12C | 2.45 ± 0.03 | -0.84 ± 0.03
CCC1=C(C)C(Br)(OCS)C1 -> C/C=C(C)/C(C)=C(\Br)OCS | 4.57 ± 0.09 | 0.00 ± 0.03
Cl/N=N\[N+]1=CSC[CH-]1 -> ClC1N=CCS1.N#N | 0.43 ± 0.09 | -5.42 ± 0.02
Cl/N=N\[N+]1=CSC[CH-]1 -> C=CN(C=S)/N=N\Cl | 0.49 ± 0.02 | -1.26 ± 0.02
Cl/N=N\[N+]1=CSC[CH-]1 -> Cl/N=N\N1C=CSC1 | 1.45 ± 0.02 | -1.66 ± 0.02
Cn1[c-][n+](C)cc1CF -> Cc1ncc(CF)n1C | 2.58 ± 0.03 | -1.49 ± 0.03
Cn1[c-][n+](C)cc1CF -> Cc1nc(CF)cn1C | 2.60 ± 0.03 | -1.48 ± 0.03
Cn1[c-][n+](C)cc1CF -> C/N=C1\C=C(CF)N1C | 3.78 ± 0.03 | 0.92 ± 0.03
CC1(N)NN=C1CO -> C/C(N)=C(/CO)N=N | 1.38 ± 0.02 | -0.19 ± 0.02
CC1(N)NN=C1CO -> C/C(N)=C(\CO)N=N | 1.48 ± 0.03 | -0.51 ± 0.02
CC1(N)NN=C1CO -> CC1([NH3+])[N-]N=C1CO | 2.60 ± 0.02 | 2.17 ± 0.03
CC1(N)NN=C1CO -> CC1(N)N=[NH+][C-]1CO | 3.10 ± 0.02 | 1.29 ± 0.02
CCC(C)OO -> CCC(C)[OH+][O-] | 2.17 ± 0.01 | 1.78 ± 0.01
CCC(C)OO -> C.CC/C=[O+]/[O-] | 3.12 ± 0.01 | 2.00 ± 0.01
CCC(Cl)=C=C(O)NP -> CCC#CC(=O)NP.Cl | 0.36 ± 0.03 | -0.32 ± 0.03
CCC(Cl)=C=C(O)NP -> CCC#C/C(O)=N/P.Cl | 0.66 ± 0.03 | 0.39 ± 0.03
CCC(Cl)=C=C(O)NP -> CC/C(Cl)=C\[C-](O)[NH+]=P | 0.81 ± 0.03 | -0.42 ± 0.03
CCC(Cl)=C=C(O)NP -> CC/C(Cl)=C\C(=O)NP | 1.39 ± 0.03 | -1.73 ± 0.03
O=C([SiH3])C1CO1 -> O=C=CCO[SiH3] | 1.91 ± 0.02 | -1.61 ± 0.02
O=C([SiH3])C1CO1 -> [SiH3]C1=COCO1 | 2.10 ± 0.02 | -0.46 ± 0.02
O=C([SiH3])C1CO1 -> O=CCC(=O)[SiH3] | 2.40 ± 0.09 | -0.91 ± 0.02
O=C([SiH3])C1CO1 -> OC(=[SiH2])C1CO1 | 2.60 ± 0.02 | 1.05 ± 0.02
O=C([SiH3])C1CO1 -> O/C([SiH3])=C1\CO1 | 3.07 ± 0.02 | 0.73 ± 0.02
N=C1NC=C=C(N)O1 -> N=C([O-])NC=C=C=[NH2+] | 0.79 ± 0.02 | 0.39 ± 0.02
N=C1NC=C=C(N)O1 -> N=c1cc[nH]c(=N)o1 | 1.16 ± 0.02 | -1.89 ± 0.02
N=C1NC=C=C(N)O1 -> C#CC(N)=O.N=C=N | 1.40 ± 0.02 | 0.02 ± 0.02
N=C1NC=C=C(N)O1 -> NC1=C=CN=C(N)O1 | 1.96 ± 0.03 | -0.10 ± 0.03
C=C1CC(S)(S)C(C)(O)O1 -> C[C@]12C[C@](S)(S1)[C@@](C)(O)O2 | 1.57 ± 0.03 | 0.21 ± 0.03
C=C1CC(S)(S)C(C)(O)O1 -> CC(=O)CC(S)(S)C(C)=O | 1.83 ± 0.03 | -0.33 ± 0.03
C=C1CC(S)(S)C(C)(O)O1 -> C=C1CC(=S)C(C)(O)O1.S | 1.92 ± 0.03 | 0.80 ± 0.03
C=C1CC(S)(S)C(C)(O)O1 -> C=C(O)CC(S)(S)C(C)=O | 1.94 ± 0.03 | 0.13 ± 0.03
C=C1CC(S)(S)C(C)(O)O1 -> C=C(O)C(S)(S)CC(C)=O | 2.67 ± 0.03 | 0.31 ± 0.03
C=C1CC(S)(S)C(C)(O)O1 -> C=C(O)CC(S)(S)C(=C)O | 2.85 ± 0.03 | 0.83 ± 0.03
O=C(C1CO1)C(F)(F)F -> FC(F)(F)C1=COCO1 | 2.02 ± 0.03 | -0.34 ± 0.03
O=C(C1CO1)C(F)(F)F -> O=CCC(=O)C(F)(F)F | 2.40 ± 0.09 | -1.01 ± 0.03
O=C(C1CO1)C(F)(F)F -> CC(=O)C(=O)C(F)(F)F | 2.72 ± 0.09 | -1.08 ± 0.03
O=C(C1CO1)C(F)(F)F -> O/C(=C1\CO1)C(F)(F)F | 3.30 ± 0.03 | 0.71 ± 0.03